Easiest reactions found, calculated (electronic energies, gas phase; relative to separate molecules; from a machine-learned potential, ±0.8 kcal/mol)

reaction, reaction energy, barrier (kcal/mol)
C1C[SiH2]CO1.N=C1OC1=C=O>>N=C1O/C1=C/O[SiH]1CCOC1  -59  18